Computed reactions, easiest found (electronic energies, gas phase; products apart; closed-shell steps only; from a machine-learned potential)

# CC(=O)CCOCCO

| product | barrier (kcal/mol) | reaction energy (kcal/mol) |
|---|---|---|
| C=CC(C)=O.OCCO | 60 ± 1 | 16 ± 1 |
| C=C(O)CCOCCO | 69 ± 1 | 11 ± 1 |
| C/C(O)=C/COCCO | 69 ± 1 | 7 ± 1 |
| CCOCCOC(C)=O | 76 ± 1 | -11 ± 1 |
| C=COCCC(C)=O.O | 77 ± 1 | 9 ± 1 |
| C=CO.CC(=O)CCO | 78 ± 1 | 11 ± 1 |
| C[C@]1(O)CCO[C@H]1CO | 81 ± 1 | -5 ± 1 |
| CC(=O)CC=O.CCO | 90 ± 2 | 6 ± 1 |
| C.O=C=CCOCCO | 92 ± 1 | 27 ± 1 |
| C=O.COCCC(C)=O | 106 ± 1 | 22 ± 1 |

# ClCCOCc1ccncc1

| product | barrier (kcal/mol) | reaction energy (kcal/mol) |
|---|---|---|
| C=C1C=CN=CC1.O=CCCl | 62 ± 1 | 36 ± 1 |
| C=COCc1ccncc1.Cl | 67 ± 1 | 15 ± 1 |
| C=CCl.OCc1ccncc1 | 73 ± 1 | 17 ± 1 |
| CCCl.O=Cc1ccncc1 | 89 ± 2 | 1 ± 1 |
| Cl[C@H]1COC[C@H]2C=CN=C[C@H]12 | 122 ± 1 | 11 ± 1 |

# CC(=O)COCc1ccco1

| product | barrier (kcal/mol) | reaction energy (kcal/mol) |
|---|---|---|
| C=C1CC=CO1.CC(=O)C=O | 54 ± 1 | 23 ± 1 |
| C=C(C)O.O=Cc1ccco1 | 59 ± 1 | 10 ± 1 |
| CC1=COCC2(CC=CO2)O1 | 60 ± 1 | 6 ± 1 |
| C=C(O)COCc1ccco1 | 72 ± 1 | 11 ± 1 |
| CC(=O)CO/C=C1/C=CCO1 | 89 ± 1 | 15 ± 1 |
| C.O=C=COCc1ccco1 | 91 ± 1 | 37 ± 1 |

# CS(=O)(=O)COCc1ccc(F)cc1

| product | barrier (kcal/mol) | reaction energy (kcal/mol) |
|---|---|---|
| C=C1C=CC(F)=CC1.CS(=O)(=O)C=O | 59 ± 1 | 43 ± 1 |
| CS(=O)(O)=COCc1ccc(F)cc1 | 73 ± 1 | 54 ± 1 |
| CS(=O)(=O)C=O.Cc1ccc(F)cc1 | 73 ± 1 | 12 ± 1 |
| C=S(C)(=O)O.O=Cc1ccc(F)cc1 | 85 ± 1 | 45 ± 1 |

# C#CCOC[Si](C)(C)C

| product | barrier (kcal/mol) | reaction energy (kcal/mol) |
|---|---|---|
| C=C=C.C[Si](C)(C)C=O | 45 ± 1 | 7 ± 1 |
| C#CCO[Si](C)(C)CC | 70 ± 1 | -34 ± 1 |
| CC1=C[Si](C)(C)COC1 | 73 ± 1 | -34 ± 1 |
| C#CC=O.C[Si](C)(C)C | 85 ± 2 | 0 ± 1 |

# COC[Si](C)(C)C

| product | barrier (kcal/mol) | reaction energy (kcal/mol) |
|---|---|---|
| CC[Si](C)(C)OC | 72 ± 1 | -34 ± 1 |
| C.C=[Si](C)COC | 93 ± 1 | 53 ± 1 |
| C.C[Si]1(C)COC1 | 93 ± 1 | 26 ± 1 |
| C=[Si](C)C.COC | 93 ± 1 | 50 ± 1 |
| CC[Si](C)(C)CO | 105 ± 2 | -6 ± 1 |